[1,5] hydrogen shift: 22 computed examples (electronic energies, gas phase; closed-shell steps only)

(barrier, reaction energy; kcal/mol)
CC(=O)C(=C=N)C#CCO>>C/C(O)=C(/C#N)C#CCO  26.7 ± 0.7  -17.4 ± 0.7
C=C(N)/N=N\C>>C=N/N=C(\C)N  30.4 ± 0.6  -25.1 ± 0.4
C=N/C(N)=C\N>>C/N=C(/N)C=N  31.9 ± 0.4  -7.5 ± 0.4
COC#C/C(CO)=C(\N)OC>>COC=C=C(CO)C(=N)OC  34.1 ± 0.8  -16.0 ± 0.8
C/C(F)=C(Cl)/N=C\N>>CC(F)/C(Cl)=N\C=N  37.0 ± 0.6  1.7 ± 0.6
C=C(O)/C(=C\C)COC>>C=C/C(COC)=C(\C)O  37.6 ± 0.4  -5.7 ± 0.4
C=N/C=C(/C)N>>C/N=C\C(C)=N  38.3 ± 0.5  6.8 ± 0.4
CCC=C=NC(=O)F>>CCC#C/N=C(\O)F  39.7 ± 0.6  15.8 ± 0.6
C/C=C\N=C/C>>C=C/C=N\CC  39.8 ± 0.4  3.2 ± 0.4
C=C=COBC1CC1>>C=C/C=[O+]\[BH-]=C1CC1  47.4 ± 0.6  35.5 ± 2.1
CCC1C=NC=C(C)O1>>CCC1=CN=CC(C)O1  47.5 ± 0.7  -0.1 ± 0.6
C=C=C(C=O)C(C)=N>>C#C/C(C=O)=C(/C)N  57.1 ± 0.6  -4.3 ± 0.6
C/C=C\N=C/C>>C=C/N=C/CC  63.4 ± 0.4  -0.9 ± 0.4
CCC1=C(N)N=C=C1>>C/C=C1/C=CN=C1N  64.9 ± 2.1  -60.4 ± 2.1
C=N/C(=C/C)CBr>>C=C/C(CBr)=N\C  66.6 ± 2.1  0.6 ± 0.5
C=C1NCC(C=S)C1=O>>CC1=C([O-])C(C#[S+])CN1  67.5 ± 2.1  35.6 ± 2.1
C=C/C(O)=C(/C)C=N>>C=CC(=O)/C(C)=C/N  68.7 ± 0.6  -8.3 ± 0.6
C=C=C1OCC/C1=N\C>>C=CC1=C(N=C)CCO1  69.9 ± 0.7  -16.0 ± 0.6
COCC#C/C=C/N>>COC=C=C=CCN  71.5 ± 0.6  11.1 ± 0.6
O=C1C(Cl)=NC2=C1NOC2>>O=C1C2=NOCC2=NC1Cl  74.1 ± 0.7  -18.1 ± 0.7
C=C1CCC(/C=C/CC)=N1>>CC/C=C/C1=CCC(C)=N1  76.2 ± 0.7  -1.7 ± 0.7
CC1=C(N=O)C(=S)CN1>>CC1=NCC(=S)/C1=N/O  78.4 ± 0.7  -8.1 ± 0.6